Computed activation energies (electronic energies, gas phase; relative to separate molecules; closed-shell steps only)

COC(=O)C(=C=O)OC
  C=O.COC(=O)C#CO   barrier 312 ± 2 kJ/mol
  COC(=O)C(C)=O.[C-]#[O+]   barrier 323 ± 2 kJ/mol
  C=O.COC(O)=C=C=O   barrier 327 ± 2 kJ/mol


CC(=C=CCN)C(C)F
  C#C[C@H](C)[C@H](C)F.C=N   barrier 218 ± 3 kJ/mol
  C#C[C@H](C)[C@@H](C)F.C=N   barrier 222 ± 3 kJ/mol
  C/C(=C\[C@H]1CN1)[C@H](C)F   barrier 241 ± 9 kJ/mol
  C/C=C(\C)C#CCN.F   barrier 273 ± 3 kJ/mol
  C/C=C(/C)C#CCN.F   barrier 274 ± 3 kJ/mol
  C=C=C(C)C(C)F.C=N   barrier 313 ± 3 kJ/mol


NC(O)SSS.NOC(=O)CO
  NO[C@](O)(CO)SSS[C@@H](N)O   barrier 143 ± 4 kJ/mol
  NO[C@](O)(CO)N[C@@H](O)SSS   barrier 181 ± 4 kJ/mol


CCC(C)(CN)CNO
  CCC(C)(C=N)CN.O   barrier 260 ± 3 kJ/mol
  CCC(C)(CN)NCO   barrier 350 ± 3 kJ/mol
  C=N.CCC(C)CNO   barrier 432 ± 3 kJ/mol


C=C(Br)/C(C)=C(/C)CCl
  C=C(C)/C(C)=C(/Br)CCl   barrier 186 ± 3 kJ/mol


CSc1ncco1.[C-]#[N+]C(N)C=N
  CSC1([C]/N=C(/N)C=N)NC=CO1   barrier 183 ± 4 kJ/mol


C=C1CCC(C)(OC)C1
  C=C1CCC(=C)C1.CO   barrier 278 ± 2 kJ/mol
  C=C(C)C/C=C(/C)OC   barrier 344 ± 8 kJ/mol
  C.C=C1CC=C(OC)C1   barrier 382 ± 9 kJ/mol


C/C=C(C)/C(CC)=N\C(O)F
  C/C=C(C)/C(CC)=N\C=O.F   barrier 151 ± 3 kJ/mol
  CCC(/N=C/O)=C(\C)C(C)F   barrier 165 ± 3 kJ/mol
  CC/C(C)=C(CC)\N=C(/O)F   barrier 170 ± 3 kJ/mol
  CCC(/N=C/F)=C(\C)C(C)O   barrier 200 ± 3 kJ/mol
  CCC1=N[C@H](F)O[C@@]1(C)CC   barrier 232 ± 3 kJ/mol
  CCC1=N[C@H](F)O[C@]1(C)CC   barrier 237 ± 3 kJ/mol